Addition, calculated reaction energy (electronic energies, gas phase; relative to separate molecules; closed-shell steps only)

(reaction energy; kJ/mol)
CC(=O)O.CC(=O)OC(=O)CC#N>>CC(=O)OC(C)(O)OC(=O)CC#N  -19 ± 4
BO.CC(=O)OC(=O)CC=O>>CC(=O)OC(=O)CCOBO  -232 ± 3
BrC1C=CS1.CCOCBO>>CCOCB(O)[C@H]1C[C@@H](Br)S1  -164 ± 3
C=[O+][O-].FCC1CC1>>OOCC(F)C1CC1  -223 ± 2
CC(=O)OC(=O)CN(C)C.NO>>CN(C)CC(=O)OC(C)(O)NO  -42 ± 4
CC(=O)OC(=O)CCl.[N-]=[N+]=N>>CC(O)(N=[N+]=[N-])OC(=O)CCl  -33 ± 3
CC(=O)OC(=O)CCN.NO>>CC(O)(NO)OC(=O)CCN  -46 ± 3
CC(=O)OC(=O)CCCO.N>>CC(N)(O)OC(=O)CCCO  -29 ± 3
CCO.COC(=O)CF>>CCOC(O)(CF)OC  -6 ± 3
C=CCCF.C=COC>>COC(C)C/C=C\CF  -93 ± 3
C/C=C(/Cl)CO.N=C(S)CON>>C=C[C@](Cl)(CO)N[C@H](S)CON  -40 ± 4
C=COC.O=C(O)CF>>COC(C)O/C(O)=C/F  35 ± 3
CC(=O)OCC(=O)OC(C)=O.[SiH4]>>CC(=O)OC(=O)COC(C)O[SiH3]  -96 ± 4
C=CCCF.F>>CC(F)CCF  -75 ± 2
C#[N+][O-].C[Si](C)(C)CF>>C[Si](C)(C)C(F)/C=N\O  -152 ± 3
CC(=O)OC(=O)CCCO.[SiH4]>>CC(O[SiH3])OC(=O)CCCO  -146 ± 3
C1=CCC=C1.FCc1cccs1>>FCc1sccc1C1C=CCC1  -89 ± 4
CC(=O)CCF.P>>CC(O)(P)CCF  -36 ± 2
C1=CCC=C1.NCF>>FCNC1C=CCC1  -57 ± 2
C=CC(=C)OC.FCS>>C=C(CCSCF)OC  -92 ± 3
C/C=C(/Cl)CO.N=C(S)CON>>CCC(Cl)(CO)/N=C(/S)CON  -67 ± 4
FCc1ccco1.Oc1ccccc1>>O[C@]1([C@H]2C=CO/C2=C/F)C=CC=CC1  126 ± 4
CC(=O)OC(=O)CCc1ccccc1.F>>CC(=O)OC(=O)CC[C@H]1C=CC=C[C@@H]1F  96 ± 4
C1=CCC=C1.CC(=O)OC(C)=O>>CC(=O)OC(C)(O)C1=CC=CC1  -56 ± 2
CC(=C=N)C#N.F[C@H]1CO[C@H]1Br>>CC(=C=N)C(=N)[C@]1(F)CO[C@H]1Br  -54 ± 4